Computed reactions, easiest found (gas phase, electronic energies; products apart; machine-learned potential)

C=C=C(CC)C(=S)C=O
→ C=C/C(CC)=C1/SC1=O: activation energy 31.9 ± 0.6 kcal/mol, ΔE = -10.2 ± 0.7 kcal/mol
→ C#C/C(CC)=C(\S)C=O: activation energy 32.0 ± 0.6 kcal/mol, ΔE = -0.5 ± 0.6 kcal/mol
→ C=C.CC#CC(=S)C=O: activation energy 61.4 ± 0.6 kcal/mol, ΔE = +27.6 ± 0.6 kcal/mol

---

C=C1SCCC1(C)S
→ C[C@]12SCC[C@@]1(C)S2: activation energy 40.0 ± 0.6 kcal/mol, ΔE = -6.6 ± 0.6 kcal/mol
→ C=C1CCSC1=C.S: activation energy 60.9 ± 2.1 kcal/mol, ΔE = +21.0 ± 0.6 kcal/mol
→ C=CC(C)(S)C(=C)S: activation energy 77.5 ± 2.1 kcal/mol, ΔE = +23.9 ± 0.6 kcal/mol
→ C=C(SCC)C(C)=S: activation energy 79.8 ± 0.6 kcal/mol, ΔE = +17.1 ± 0.6 kcal/mol